[3+2] cycloaddition, calculated reaction energy (gas phase, no zero-point energy; relative to separate molecules; closed-shell steps only; from a machine-learned potential)

reaction energy in kJ/mol
O=[N+]([O-])COO.Oc1ccccc1 → OOCN1O[C@@H]2C=CC=C[C@]2(O)O1: 93 ± 4
C=C/C=C/OC.O=[N+]([O-])COO → C=C[C@@H]1ON(COO)O[C@H]1OC: -27 ± 4
C=CCOO.CN=[N+]=[N-] → CN1N=NCC1COO: -119 ± 3
C#[N+][O-].OOCc1ccncc1 → OOC[C@@]12C=CN=C[C@@H]1C=NO2: -59 ± 4
C#[N+][O-].OOCc1ccncc1 → OOCC1=CC=N[C@@H]2ON=C[C@H]12: -61 ± 4
C=[O+][O-].CC(=O)OCOO → CC1(OCOO)COOO1: 65 ± 2
C=[O+][O-].OOCc1ccc(Cl)cc1 → OOCC1=C[C@@H]2OOC[C@]2(Cl)C=C1: -138 ± 4
C=CCOO.CN=[N+]=[N-] → CN1CC(COO)N=N1: -118 ± 3
C=[O+][O-].OOCc1ccc(Cl)cc1 → OOC[C@@]12C=CC(Cl)=C[C@@H]1COO2: -137 ± 4
C=[O+][O-].OOCc1ccc(Cl)cc1 → OOC[C@@]12C=CC(Cl)=C[C@@H]1OOC2: -132 ± 4